Lowest calculated barriers found (gas phase, electronic energies; relative to separate molecules; ±0.8 kcal/mol)

**C=CC=C.O=C(O)CC1=CC(=O)OC1=O**

| product | barrier (kcal/mol) | reaction energy (kcal/mol) | kind |
|---|---|---|---|
| C=CCCOC(=O)CC1=CC(=O)OC1=O | 38.8 | -12.1 | addition |


**C=CC=C.O=C1C=C(Cl)C(=O)O1**

| product | barrier (kcal/mol) | reaction energy (kcal/mol) | kind |
|---|---|---|---|
| O=C1C=C(Cl)C2(CC=CCO2)O1 | 27.6 | -19.3 | [4+2] cycloaddition |
| O=C1OC2(C=C1Cl)CC=CCO2 | 30.1 | -17.4 | [4+2] cycloaddition |
| C=C=CCC1(O)C=C(Cl)C(=O)O1 | 46.2 | +3.8 | addition |
| O=C1/C=C(/Cl)C(=O)OC/C=C\C1 | 53.2 | -5.3 |  |
| C=C[C@@H]1C[C@@]2(Cl)C=C(OC2=O)O1 | 57.2 | +49.4 | [4+2] cycloaddition |
| C=C[C@@H]1COC(=O)[C@@]1(Cl)C=C=O | 58.0 | -6.2 |  |
| C=C[C@@H]1COC2=C[C@]1(Cl)C(=O)O2 | 62.2 | +48.6 | [4+2] cycloaddition |
| C=C[C@@H]1COC2=C(Cl)[C@@H]1C(=O)O2 | 62.2 | +48.7 | [4+2] cycloaddition |
| C=C[C@@H]1COC2=C(Cl)[C@H]1C(=O)O2 | 63.2 | +49.3 | [4+2] cycloaddition |


**C=CC=C.O=C1C=C(OC(F)(F)F)C(=O)O1**

| product | barrier (kcal/mol) | reaction energy (kcal/mol) | kind |
|---|---|---|---|
| O=C1OC(=O)[C@@]2(OC(F)(F)F)CC=CC[C@@H]12 | 18.9 | -40.7 | [4+2] cycloaddition |


**C=C/C=C/OC.COC1=CC(=O)OC1=O**

| product | barrier (kcal/mol) | reaction energy (kcal/mol) | kind |
|---|---|---|---|
| CO[C@@H]1C=CC[C@]2(OC)C(=O)OC(=O)[C@H]12 | 21.8 | -31.3 | [4+2] cycloaddition |
| C/C=C\C(OC)C1=C(OC)C(=O)OC1=O | 55.3 | -17.1 | addition |